Computed activation energies (gas phase, electronic energies; relative to separate molecules; closed-shell steps only; from a machine-learned potential)

COC(=[S:1])[NH:2]C(O)ON>>CO/C([SH:1])=[N:2]\C(O)ON
broken N2–H3; formed S1–H3
Ea = 176 ± 3 kJ/mol

COC(=S)[NH:1][CH:2](ON)[OH:3]>>COC(=S)/[N:1]=[CH:2]/ON.[OH2:3]
broken N1–H4, C2–O3; formed O3–H4
Ea = 209 ± 3 kJ/mol

NOC(O)NC([O:2][CH3:1])=[S:3]>>NOC(O)NC(=[O:2])[S:3][CH3:1]
broken C1–O2; formed C1–S3
Ea = 219 ± 3 kJ/mol

COC(=S)[NH:1][CH:2](O)[O:3]N>>COC(=S)/[N:1]=[CH:2]\O.N[OH:3]
broken N1–H4, C2–O3; formed O3–H4
Ea = 252 ± 3 kJ/mol


CC[NH:2]C(N)O.F[C:1](F)=C=C=S>>CC[NH+:2](C(N)O)[C:1](F)(F)C#C[S-]
formed C1–N2
Ea = 7 ± 4 kJ/mol

CCNC(N)[OH:3].FC(F)=C=[C:1]=[S:2]>>CCNC(N)[O:3][C:1](=C=C(F)F)[SH:2]
broken O3–H4; formed C1–O3, S2–H4
Ea = 139 ± 4 kJ/mol

CCNC(N)[OH:3].FC(F)=[C:1]=[C:2]=S>>CCNC(N)[O:3][C:2](=S)[CH:1]=C(F)F
broken O3–H4; formed C1–H4, C2–O3
Ea = 173 ± 4 kJ/mol


C/C(O)=C\C[PH2:3].NCC1C[O:1][O:2]1>>C/C(O)=C\C[PH2:3]1[O:1]CC(CN)[O:2]1
broken O1–O2; formed O1–P3, O2–P3
Ea = 50 ± 4 kJ/mol


C=C1C(=N)[C@@H](C)[CH2:1][C@H:2]1[OH:3]>>C=C1C(=N)C(C)[CH:1]=[CH:2]1.[OH2:3]
broken C1–H4, C2–O3; formed O3–H4
Ea = 290 ± 3 kJ/mol

C=C1C(=[NH:1])[C@@H:2](C)C[C@H]1O>>C=C1C([NH2:1])=[C:2](C)CC1O
broken C2–H3; formed N1–H3
Ea = 332 ± 3 kJ/mol

C=[C:1]1C(=N)[C@@H](C)C[C@H:2]1[OH:3]>>C=[CH:1]C(=N)C(C)C[CH:2]=[O:3]
broken C1–C2, O3–H4; formed C1–H4
Ea = 365 ± 3 kJ/mol

C=C1C(=N)[C@@H](C)[CH2:1][C@H:2]1[OH:3]>>C=C(C(=N)C(C)[CH3:1])[CH:2]=[O:3]
broken C1–C2, O3–H4; formed C1–H4
Ea = 367 ± 3 kJ/mol

C=[C:1]1[C@H](O)C[C@H](C)[C:2]1=[NH:3]>>C=[CH:1][C@H](O)C[C@H](C)[C:2]#[N:3]
broken C1–C2, N3–H4; formed C1–H4
Ea = 409 ± 3 kJ/mol


OCC#C[CH:2]([CH3:1])[OH:3]>>OCC#C[CH:2]=[CH2:1].[OH2:3]
broken C1–H4, C2–O3; formed O3–H4
Ea = 294 ± 1 kJ/mol

C[CH:1](C#C[CH2:3]O)[OH:2]>>C[CH:1]=C=C=[CH:3]O.[OH2:2]
broken C1–O2, C3–H4; formed O2–H4
Ea = 297 ± 1 kJ/mol

CC([OH:1])[C:2]#[C:3]CO>>CC1[O:1]/[C:2]1=[CH:3]/CO
broken O1–H4; formed O1–C2, C3–H4
Ea = 328 ± 1 kJ/mol

C[CH:1]([OH:2])[C:3]#CCO>>C[CH:1]=[O:2].OCC#[CH:3]
broken C1–C3, O2–H4; formed C3–H4
Ea = 329 ± 1 kJ/mol

CC(O)[C:1]#[C:2]C[OH:3]>>CC(O)/[CH:1]=[C:2]1\C[O:3]1
broken O3–H4; formed C1–H4, C2–O3
Ea = 333 ± 1 kJ/mol

OCC#C[CH:2]([CH3:1])[OH:3]>>OCC#C[CH:2]=[O:3].[CH4:1]
broken C1–C2, O3–H4; formed C1–H4
Ea = 391 ± 1 kJ/mol


N/[CH:1]=[C:2](\F)[C:3](CS)=[C:4]=O>>N[C@H:1]1[C@@:2]2(F)[C@:3]1(CS)[C:4]2=O
formed C1–C3, C2–C4
Ea = 194 ± 3 kJ/mol

N/C=C(\F)[C:1](=C=O)C[SH:2]>>N/C=C(\F)[CH:1](C#[O+])C[S-:2]
broken S2–H3; formed C1–H3
Ea = 202 ± 3 kJ/mol

N/[CH:1]=C(\F)[C:2](=C=O)[CH2:3][SH:4]>>N[CH2:1]C(F)=[C:2]=C=O.[CH2:3]=[S:4]
broken C2–C3, S4–H5; formed C1–H5
Ea = 205 ± 3 kJ/mol

N/C=C(\F)[C:1](=C=[O:2])[CH2:3][SH:4]>>N/C=C(\F)[C:1]#C[OH:2].[CH2:3]=[S:4]
broken C1–C3, S4–H5; formed O2–H5
Ea = 245 ± 3 kJ/mol

N/[CH:1]=[C:2](\F)C(=C=O)CS>>N[C:1][CH:2](F)C(=C=O)CS
broken C1–H3; formed C2–H3
Ea = 251 ± 3 kJ/mol

N/[CH:1]=C(\F)C(=[C:2]=O)[CH2:3]S>>N[CH2:1]/C(F)=C1/[C:2](=O)[CH:3]1S
broken C3–H4; formed C1–H4, C2–C3
Ea = 279 ± 3 kJ/mol


C=C(Cl)C(=[O:1])[SH:2]>>C=C(Cl)C([OH:1])=[S:2]
broken S2–H3; formed O1–H3
Ea = 133 ± 2 kJ/mol

O=C([C:2](Cl)=[CH2:1])[SH:3]>>O=C1[C:2](Cl)([CH3:1])[S:3]1
broken S3–H4; formed C1–H4, C2–S3
Ea = 216 ± 9 kJ/mol

O=[C:2](C(Cl)=[CH2:1])[SH:3]>>O=[C:2]=C(Cl)[CH2:1][SH:3]
broken C2–S3; formed C1–S3
Ea = 221 ± 2 kJ/mol

C=[C:1](Cl)[C:2](=O)[SH:3]>>C=[CH:1]Cl.O=[C:2]=[S:3]
broken C1–C2, S3–H4; formed C1–H4
Ea = 271 ± 2 kJ/mol


O=C=[C:3]1/C(=N\C=[CH2:1])[NH:2]1>>O=C=[C:3]1C(=[NH:2])N=C[CH2:1]1
broken N2–C3; formed C1–C3
Ea = 94 ± 2 kJ/mol

C=C/N=[C:1]1/N[C:2]1=C=O>>C=CN=[C:1]=[NH+][C:2]#C[O-]
broken C1–C2
Ea = 119 ± 3 kJ/mol

O=[C:2]=C1N/C1=N/C=[CH2:1]>>O=[C:2]1C2=C(N=C[CH2:1]1)N2
formed C1–C2
Ea = 159 ± 3 kJ/mol

C=C/N=[C:1]1/[NH:2][C:3]1=C=O>>C=CN=[C:1]=[N:2][CH:3]=C=O
broken C1–C3, N2–H4; formed C3–H4
Ea = 192 ± 2 kJ/mol

C=[CH:1]/N=C1/NC1=[C:2]=O>>C=[C:1]=NC1=C([CH:2]=O)N1
broken C1–H3; formed C2–H3
Ea = 243 ± 2 kJ/mol


C=CC(C(CCO)=[NH:2])=[CH2:1]>>C=CC1=C(CCO)[NH:2][CH2:1]1
formed C1–N2
Ea = 226 ± 3 kJ/mol

C=C[C:1](C(=N)C[CH2:3]O)=[CH2:2]>>C=C[C@:1]1([CH3:2])C(=N)C[C@H:3]1O
broken C3–H4; formed C1–C3, C2–H4
Ea = 246 ± 9 kJ/mol

C=C[C:1](C(=N)CC[OH:3])=[CH2:2]>>C=C[CH:1]1C(=N)CC[O:3][CH2:2]1
broken O3–H4; formed C1–H4, C2–O3
Ea = 259 ± 3 kJ/mol

C=C[C:1](=C)[C:2](CCO)=[NH:3]>>C=C[CH:1]=C.OCC[C:2]#[N:3]
broken C1–C2, N3–H4; formed C1–H4
Ea = 430 ± 3 kJ/mol


CO/C(F)=[N:1]/[CH:2](O)[OH:3]>>COC(F)=[NH:1].O[CH:2]=[O:3]
broken N1–C2, O3–H4; formed N1–H4
Ea = 189 ± 2 kJ/mol

CO/C(F)=N/[CH:1]([OH:2])[OH:3]>>CO/C(F)=N/[CH:1]=[O:3].[OH2:2]
broken C1–O2, O3–H4; formed O2–H4
Ea = 191 ± 2 kJ/mol

CO/[C:1](F)=N/[CH:2](O)[OH:3]>>CO[C:1](F)(/N=[CH:2]\O)[OH:3]
broken C2–O3; formed C1–O3
Ea = 213 ± 2 kJ/mol

OC(O)/[N:3]=C(\F)[O:2][CH3:1]>>OC(O)[N:3](C(F)=[O:2])[CH3:1]
broken C1–O2; formed C1–N3
Ea = 249 ± 2 kJ/mol

OC(O)/N=[C:3](/[O:2][CH3:1])[F:4]>>OC(O)N=[C:3]=[O:2].[CH3:1][F:4]
broken C1–O2, C3–F4; formed C1–F4
Ea = 316 ± 2 kJ/mol

CO/C(F)=N/[CH:1](O)[OH:2]>>CO/C(F)=N/[C:1](O)=[O:2].[H:3][H:4]
broken C1–H3, O2–H4; formed H3–H4
Ea = 351 ± 2 kJ/mol


C[N:1]1N=C[CH2:2]/C1=C\O>>C[NH+:1]1[N-]C=[CH:2]/C1=C\O
broken C2–H3; formed N1–H3
Ea = 262 ± 2 kJ/mol

CN1N=CC/[C:1]1=C\[OH:2]>>CN1N=CC[CH:1]1C=[O:2]
broken O2–H3; formed C1–H3
Ea = 278 ± 2 kJ/mol

CN1/C(=C/O)C[CH:2]=[N:1]1>>CN1/C(=C/O)C[C:2][NH:1]1
broken C2–H3; formed N1–H3
Ea = 318 ± 2 kJ/mol

CN1N=[CH:1]C/C1=C\[OH:2]>>C[N+]1=N[CH2:1]C/C1=C\[O-:2]
broken O2–H3; formed C1–H3
Ea = 321 ± 2 kJ/mol

O/C=C1\CC=[N:3][N:2]1[CH3:1]>>O/C=C(\CC=[NH:3])[N:2]=[CH2:1]
broken C1–H4, N2–N3; formed N3–H4
Ea = 331 ± 2 kJ/mol


CC[O:1][C@H:2]1[CH2:3][C@@H:4]1N>>CC[O:1][CH:4](N)[CH:2]=[CH2:3]
broken O1–C2, C3–C4; formed O1–C4
Ea = 226 ± 2 kJ/mol

CCO[C@H:1]1C[C@@H:2]1[NH2:3]>>CCO[CH2:1]C[CH:2]=[NH:3]
broken C1–C2, N3–H4; formed C1–H4
Ea = 232 ± 2 kJ/mol

CCO[C@H]1[CH2:1][C@@H:2]1[NH2:3]>>CCOC([CH3:1])[CH:2]=[NH:3]
broken C1–C2, N3–H4; formed C1–H4
Ea = 253 ± 9 kJ/mol

CCO[C@H:1]1[CH2:2][C@@H:3]1N>>CCO[CH2:1]/[CH:2]=[CH:3]/N
broken C1–C3, C2–H4; formed C1–H4
Ea = 288 ± 2 kJ/mol